Computed reactions and their energies (gas phase, electronic energies; products apart; closed-shell steps only)

reactant: COc1ccc([C@H]2O[C@@H]2C#N)cc1
product: COc1ccc(CC(=O)C#N)cc1
reaction energy: -20.4 ± 0.9 kcal/mol

reactant: COc1ccc([C@H]2O[C@@H]2C#N)cc1
product: COC1=CC/C(=C\C(=O)C#N)C=C1
reaction energy: +2.6 ± 0.9 kcal/mol


reactant: NC[C@H]1O[C@@H]1F
product: O[C@H](F)[C@H]1CN1
reaction energy: -7.1 ± 0.4 kcal/mol

reactant: NC[C@H]1O[C@@H]1F
product: C=CN.O=CF
reaction energy: -9.7 ± 0.4 kcal/mol


reactant: N#CC[C@H]1O[C@H]1CF
product: N#CC[CH-]/[O+]=C\CF
reaction energy: +43.1 ± 0.6 kcal/mol

reactant: N#CC[C@H]1O[C@H]1CF
product: N#C/C=C/C(O)CF
reaction energy: -14.7 ± 0.6 kcal/mol

reactant: N#CC[C@H]1O[C@H]1CF
product: N#CCC(O)/C=C\F
reaction energy: -13.2 ± 0.6 kcal/mol

reactant: N#CC[C@H]1O[C@H]1CF
product: N#CC[C@H]1OC[C@H]1F
reaction energy: -4.0 ± 0.6 kcal/mol

reactant: N#CC[C@H]1O[C@H]1CF
product: C=COC(F)CC#N
reaction energy: -12.1 ± 0.6 kcal/mol

reactant: N#CC[C@H]1O[C@H]1CF
product: C=C1OC1CC#N.F
reaction energy: +16.7 ± 0.6 kcal/mol

reactant: N#CC[C@H]1O[C@H]1CF
product: N=C=C[C@H]1O[C@H]1CF
reaction energy: +24.6 ± 0.6 kcal/mol


reactant: COC(=O)[C@H]1O[C@@H]1Cc1ccccc1
product: COC(=O)CC(=O)Cc1ccccc1
reaction energy: -26.8 ± 0.6 kcal/mol


reactant: N#C[C@H]1O[C@H]1C(=O)O
product: N=C1OC(=O)[C@@H]2O[C@H]12
reaction energy: +0.7 ± 0.6 kcal/mol

reactant: N#C[C@H]1O[C@H]1C(=O)O
product: N#CC1OC1=C(O)O
reaction energy: +38.7 ± 0.6 kcal/mol

reactant: N#C[C@H]1O[C@H]1C(=O)O
product: N#CC1CO1.O=C=O
reaction energy: -8.2 ± 0.6 kcal/mol

reactant: N#C[C@H]1O[C@H]1C(=O)O
product: N#C[C@H]1OC(=O)[C@H]1O
reaction energy: -3.0 ± 0.6 kcal/mol


reactant: COC(=O)[C@H]1O[C@@H]1C1CCC1
product: COC(=O)CC(=O)C1CCC1
reaction energy: -25.4 ± 0.4 kcal/mol

reactant: COC(=O)[C@H]1O[C@@H]1C1CCC1
product: CO/C(O)=C1\OC1C1CCC1
reaction energy: +40.1 ± 0.5 kcal/mol

reactant: COC(=O)[C@H]1O[C@@H]1C1CCC1
product: COC(=O)[C@@H]1[C@H]2CCCO[C@H]21
reaction energy: -20.4 ± 0.4 kcal/mol